Calculated reaction energies (electronic energies, gas phase; products apart, ions in contact; closed-shell steps only; from a machine-learned potential, ±1.8 kJ/mol)

reactant: CSC[CH:1]([O-])[F:2]
product: CSC[CH:1]=O.[F-:2]
bonds: broken C1–F2
reaction energy: -3 kJ/mol

reactant: C[S:3][CH2:2][CH:1]([O-])[F:4]
product: C[S-:3].O=[CH:1][CH2:2][F:4]
bonds: broken C1–F4, C2–S3; formed C2–F4
reaction energy: +31 kJ/mol

reactant: CS[CH2:1]C(F)[O-:2]
product: CS[CH-:1]C(F)[OH:2]
bonds: broken C1–H3; formed O2–H3
reaction energy: +107 kJ/mol

reactant: CC1=C[O:1][C@@H:2]([CH3:3])[C@@H]1C
product: C/C(=C/[OH:1])C(C)[CH:2]=[CH2:3]
bonds: broken O1–C2, C3–H4; formed O1–H4
reaction energy: +61 kJ/mol

reactant: CC1=C[O:1][C@@H:2](C)[C@@H:3]1C
product: C/C(C=[O:1])=[C:3](\C)[CH2:2]C
bonds: broken O1–C2, C3–H4; formed C2–H4
reaction energy: +6 kJ/mol

reactant: C[C@@H]1[C:1](C)=CO[C@H:2]1C
product: C[C@@H]1[C@@H:1](C)C=[O+][C-:2]1C
bonds: broken C2–H3; formed C1–H3
reaction energy: +199 kJ/mol

reactant: C[C@@H]1[C:1](C)=C[O:2][C@H:3]1[CH3:4]
product: C[C@H]([C@H:1](C)C=[O:2])[CH:3]=[CH2:4]
bonds: broken O2–C3, C4–H5; formed C1–H5
reaction energy: +33 kJ/mol

reactant: CC1=C[O:1][C@@H](C)[C@@H:2]1C
product: CC1=C[OH+:1]C(C)[C-:2]1C
bonds: broken C2–H3; formed O1–H3
reaction energy: +313 kJ/mol

reactant: C[CH:1]1C=C=[CH:2][NH:3][CH2:4]1
product: C/[CH:1]=C\C#[CH:2].[NH:3]=[CH2:4]
bonds: broken C1–C4, C2–N3
reaction energy: +51 kJ/mol

reactant: C[CH:1]1[CH:2]=C=C[NH:3][CH2:4]1
product: C(C=[NH:3])#[CH:2].C[CH:1]=[CH2:4]
bonds: broken C1–C2, N3–C4
reaction energy: +56 kJ/mol

reactant: CC1C=[C:1]=C[NH:2]C1
product: CC1C=[CH:1]C=[N:2]C1
bonds: broken N2–H3; formed C1–H3
reaction energy: -180 kJ/mol